Loss of propene, calculated reaction energy (gas phase, electronic energies; products apart; closed-shell steps only; machine-learned potential)

(reaction energy; kcal/mol)
- CCCN(C(C)=O)C(C)C → C=CC.CC(=O)NC(C)C: 16.5 ± 0.7
- CCCC(O)C=S → C=CC.O/C=C/S: 26.2 ± 0.5
- CCCN(C(C)=O)C(C)C → C=CC.CCC/N=C(\C)O: 32.3 ± 0.7
- CCC1CN1 → C=CC.C=N: 12.8 ± 0.3
- CCCC(=N)C#CN → C=CC.N=C=C=CN: 27.1 ± 0.6
- CCC[SiH2]C(C)(C)NC → C=CC.CNC(C)(C)[SiH3]: 31.1 ± 0.6
- C=CC/C(C)=C/CNCC → C=CC.CC#CCNCC: 31.8 ± 0.7
- CCCSC(=O)C(C)CCl → C=CC.CC(CCl)C(=O)S: 26.3 ± 0.7
- C=CCC1CN1 → C1=NC1.C=CC: 31.9 ± 0.4
- CC(C[SiH3])OCN → C=CC.NCO[SiH3]: -4.1 ± 0.5
- C=CC(C)OC(C)C → C=CC.C=CC(C)O: 18.4 ± 0.3
- CCCSC(=O)C(C)CCl → C=CC.CC(CCl)C(O)=S: 28.1 ± 0.7